Calculated reactions (gas phase, electronic energies; relative to separate molecules; products apart, ions in contact; closed-shell steps only; from a machine-learned potential)

ClCCC(=[O:1])[OH:2].[CH2:3]=[PH:4]>>ClCCC([O:1][PH:4][CH3:3])=[O:2]
broken O2-H5; formed O1-P4, H5-C3
ΔE = -139 ± 2 kJ/mol, barrier 55 ± 2 kJ/mol

OC([CH2:1]CCl)=[O:2].[CH2:3]=[PH:4]>>O/C(=[CH:1]\CCl)[O:2][PH:4][CH3:3]
broken C1-H5; formed O2-P4, H5-C3
ΔE = -38 ± 2 kJ/mol, barrier 127 ± 2 kJ/mol

O=[C:1](CCCl)[OH:2].[CH2:3]=[PH:4]>>O=[C:1](CCCl)[CH2:3][PH:4][OH:2]
broken C1-O2; formed C1-C3, O2-P4
ΔE = -99 ± 2 kJ/mol, barrier 171 ± 2 kJ/mol

OC([CH2:1]CCl)=[O:2].[CH2:3]=[PH:4]>>O/C(=[CH:1]/CCl)[O:2][CH2:3][PH2:4]
broken C1-H5; formed O2-C3, H5-P4
ΔE = 58 ± 2 kJ/mol, barrier 176 ± 2 kJ/mol

OC([CH2:1]CCl)=[O:2].[CH2:3]=[PH:4]>>O/C(=[CH:1]\CCl)[O:2][CH2:3][PH2:4]
broken C1-H5; formed O2-C3, H5-P4
ΔE = 47 ± 2 kJ/mol, barrier 184 ± 2 kJ/mol

---

C[C:1](CCl)=[O:2].[PH3:3]>>C[C:1](CCl)([OH:2])[PH2:3]
broken P3-H4; formed C1-P3, O2-H4
ΔE = -51 ± 2 kJ/mol, barrier 179 ± 2 kJ/mol

C[C:1](CCl)=[O:2].[PH3:3]>>C[CH:1](CCl)[O:2][PH2:3]
broken P3-H4; formed C1-H4, O2-P3
ΔE = -73 ± 2 kJ/mol, barrier 257 ± 2 kJ/mol

O=[C:1](CCl)[CH3:2].[PH3:3]>>O=[C:1](CCl)[PH2:3].[CH4:2]
broken C1-C2, P3-H4; formed C1-P3, C2-H4
ΔE = 3 ± 2 kJ/mol, barrier 318 ± 2 kJ/mol

C[C:2](=O)[CH2:1]Cl.[PH3:3]>>C[CH:2]=O.Cl[CH2:1][PH2:3]
broken C1-C2, P3-H4; formed C1-P3, C2-H4
ΔE = 16 ± 2 kJ/mol, barrier 389 ± 2 kJ/mol

---

CC(C)[CH2:1][Cl:2].[PH3:3]>>CC(C)[CH2:1][PH3:3][Cl:2]
broken C1-Cl2; formed C1-P3, Cl2-P3
ΔE = -5 ± 2 kJ/mol, barrier 183 ± 2 kJ/mol

CC(C)[CH2:1]Cl.[PH3:2]>>CC(C)[CH:1](Cl)[PH2:2].[H:3][H:4]
broken C1-H3, P2-H4; formed C1-P2, H3-H4
ΔE = 54 ± 2 kJ/mol, barrier 446 ± 2 kJ/mol

---

Cc1cc[c:1](CCl)[cH:2]c1.OP(O)(=[O:3])[OH:4]>>CC1=C[CH2:2][C:1](CCl)([O:3]P(O)(O)=[O:4])C=C1
broken O4-H5; formed C1-O3, C2-H5
ΔE = 75 ± 4 kJ/mol, barrier 174 ± 4 kJ/mol

Cc1c[cH:2]c(CCl)c[cH:1]1.O[P:3](O)(O)=[O:4]>>CC1=C[CH:2]2C(CCl)=C[CH:1]1[P:3](O)(O)(O)[O:4]2
formed C1-P3, C2-O4
ΔE = 209 ± 4 kJ/mol, barrier 278 ± 4 kJ/mol

---

ClC[c:1]1scc[cH:2]1.c1c[cH:4][nH][cH:3]1>>ClC[C@:1]12SC=C[C@H:2]1[C@@H:3]1C=C[C@H:4]2N1
formed C1-C4, C2-C3
ΔE = 53 ± 4 kJ/mol, barrier 143 ± 4 kJ/mol

ClC[c:1]1scc[cH:2]1.c1c[cH:4][nH][cH:3]1>>ClC[C@:1]12SC=C[C@H:2]1[C@H:3]1C=C[C@@H:4]2N1
formed C1-C4, C2-C3
ΔE = 48 ± 4 kJ/mol, barrier 164 ± 4 kJ/mol

Cl[CH2:1]c1scc[cH:2]1.c1c[cH:3][cH:4][nH]1>>Cl/[CH:1]=C1/SC=C[C@H:2]1[C@@H:4]1NC=C[CH2:3]1
broken C1-H5; formed C2-C4, H5-C3
ΔE = 73 ± 4 kJ/mol, barrier 218 ± 4 kJ/mol

ClCc1c[cH:1][cH:2]s1.c1c[nH:4]c[cH:3]1>>ClCC1=C[CH2:1][C@@H:2]([C@H:3]2C=C[N:4]=C2)S1
broken N4-H5; formed C1-H5, C2-C3
ΔE = 47 ± 4 kJ/mol, barrier 234 ± 4 kJ/mol

Cl[CH2:1]c1cccs1.c1c[cH:3][nH][cH:2]1>>Cl[C@H:1](c1cccs1)[C@@H:2]1C=C[CH2:3]N1
broken C1-H4; formed C1-C2, H4-C3
ΔE = 5 ± 4 kJ/mol, barrier 243 ± 4 kJ/mol

---

F[c:2]1cc[c:1](CCl)cc1.c1c[cH:3][cH:4][nH]1>>F[C@@:2]12C=C[C@@:1](CCl)(C=C1)[C@H:3]1C=CN[C@@H:4]21
formed C1-C3, C2-C4
ΔE = 88 ± 4 kJ/mol, barrier 180 ± 4 kJ/mol

F[c:2]1cc[c:1](CCl)cc1.c1c[cH:3][cH:4][nH]1>>F[C@@:2]12C=C[C@@:1](CCl)(C=C1)[C@H:4]1NC=C[C@@H:3]21
formed C1-C4, C2-C3
ΔE = 82 ± 4 kJ/mol, barrier 195 ± 4 kJ/mol

Fc1ccc(CCl)c[cH:1]1.c1c[cH:3][nH][cH:2]1>>Fc1ccc(CCl)c[c:1]1[CH:3]1C=C[CH2:2]N1
broken C1-H4; formed C1-C3, H4-C2
ΔE = 15 ± 4 kJ/mol, barrier 259 ± 4 kJ/mol

---

Cl[CH2:1][Br:2].c1c[cH:3][cH:4][nH]1>>Cl[CH2:1][C@@H:3]1C=CN[C@@H:4]1[Br:2]
broken C1-Br2; formed C1-C3, Br2-C4
ΔE = -35 ± 2 kJ/mol, barrier 183 ± 2 kJ/mol

Br[CH2:1][Cl:2].c1c[cH:3][cH:4][nH]1>>Br[CH2:1][C@H:4]1NC=C[C@H:3]1[Cl:2]
broken C1-Cl2; formed C1-C4, Cl2-C3
ΔE = -31 ± 2 kJ/mol, barrier 194 ± 3 kJ/mol

Cl[CH2:1]Br.c1c[cH:3][nH][cH:2]1>>Cl[C@H:1](Br)[C@H:2]1C=C[CH2:3]N1
broken C1-H4; formed C1-C2, H4-C3
ΔE = 6 ± 2 kJ/mol, barrier 245 ± 2 kJ/mol

Cl[CH2:1]Br.c1c[cH:3][nH][cH:2]1>>Cl[C@@H:1](Br)[C@H:3]1C=C[CH2:2]N1
broken C1-H4; formed C1-C3, H4-C2
ΔE = 3 ± 2 kJ/mol, barrier 246 ± 2 kJ/mol

Br[CH2:1][Cl:2].c1c[nH][cH:3]c1>>Br[CH2:1][c:3]1ccc[nH]1.[ClH:2]
broken C1-Cl2, C3-H4; formed C1-C3, Cl2-H4
ΔE = -56 ± 2 kJ/mol, barrier 248 ± 2 kJ/mol

---

N[C:1](CCl)=[O:2].c1c[cH:4][nH][cH:3]1>>N[C@:1]1(CCl)[O:2][C@H:4]2C=C[C@@H:3]1N2
formed C1-C3, O2-C4
ΔE = 117 ± 3 kJ/mol, barrier 176 ± 3 kJ/mol

ClCC([NH2:1])=[O:2].c1c[cH:3][cH:4][nH]1>>ClCC(=[NH:1])[O:2][CH:4]1NC=C[CH2:3]1
broken N1-H5; formed O2-C4, H5-C3
ΔE = 78 ± 3 kJ/mol, barrier 182 ± 3 kJ/mol

ClCC([NH2:1])=[O:2].c1c[cH:3][cH:4][nH]1>>ClCC(=[NH:1])[O:2][CH:3]1C=CN[CH2:4]1
broken N1-H5; formed O2-C3, H5-C4
ΔE = 86 ± 3 kJ/mol, barrier 201 ± 3 kJ/mol

O=C(CCl)[NH2:1].c1c[cH:2][cH:3][nH]1>>O=C(CCl)[NH:1][CH:3]1NC=C[CH2:2]1
broken N1-H4; formed N1-C3, H4-C2
ΔE = 11 ± 3 kJ/mol, barrier 209 ± 3 kJ/mol

NC(=O)[CH2:1][Cl:2].c1c[nH][cH:3]c1>>NC(=O)[CH2:1][CH:3]1C=CC=[NH+]1.[Cl-:2]
broken C1-Cl2; formed C1-C3
ΔE = -32 ± 3 kJ/mol, barrier 226 ± 3 kJ/mol

---

C[C:2]#[C:1]CCl.c1c[cH:4][nH][cH:3]1>>C[C:2]1=[C:1](CCl)[C@@H:3]2C=C[C@H:4]1N2
formed C1-C3, C2-C4
ΔE = -31 ± 3 kJ/mol, barrier 124 ± 3 kJ/mol

ClC[C:1]#C[CH3:2].c1c[cH:3][cH:4][nH]1>>ClC[C:1](=C=[CH2:2])[CH:3]1C=CN[CH2:4]1
broken C2-H5; formed C1-C3, H5-C4
ΔE = 7 ± 3 kJ/mol, barrier 201 ± 3 kJ/mol

---

ClCc1c[cH:2]nc[cH:1]1.[SiH4:3]>>ClCC1=C[CH2:2]N=C[CH:1]1[SiH3:3]
broken Si3-H4; formed C1-Si3, C2-H4
ΔE = 1 ± 3 kJ/mol, barrier 175 ± 3 kJ/mol

ClCc1c[cH:2]nc[cH:1]1.[SiH4:3]>>ClCC1=C[CH:2]([SiH3:3])N=C[CH2:1]1
broken Si3-H4; formed C1-H4, C2-Si3
ΔE = 3 ± 3 kJ/mol, barrier 184 ± 3 kJ/mol

ClCc1cc[n:2][cH:1]c1.[SiH4:3]>>ClCC1=C[CH2:1][N:2]([SiH3:3])C=C1
broken Si3-H4; formed C1-H4, N2-Si3
ΔE = -42 ± 3 kJ/mol, barrier 208 ± 3 kJ/mol

ClC[c:1]1cc[n:2]cc1.[SiH4:3]>>ClC[CH:1]1C=C[N:2]([SiH3:3])C=C1
broken Si3-H4; formed C1-H4, N2-Si3
ΔE = -56 ± 3 kJ/mol, barrier 219 ± 3 kJ/mol

ClC[c:1]1cc[n:2]cc1.[SiH4:3]>>ClC[C:1]1([SiH3:3])C=C[NH:2]C=C1
broken Si3-H4; formed C1-Si3, N2-H4
ΔE = 3 ± 3 kJ/mol, barrier 249 ± 3 kJ/mol

[SiH4:3].c1cc([CH2:1][Cl:2])ccn1>>[Cl:2][SiH3:3].c1cc([CH3:1])ccn1
broken C1-Cl2, Si3-H4; formed C1-H4, Cl2-Si3
ΔE = -161 ± 3 kJ/mol, barrier 272 ± 3 kJ/mol

---

CC[CH2:1][Cl:2].[SiH4:3]>>CC[CH3:1].[Cl:2][SiH3:3]
broken C1-Cl2, Si3-H4; formed C1-H4, Cl2-Si3
ΔE = -149 ± 1 kJ/mol, barrier 288 ± 1 kJ/mol

ClCC[CH3:1].[SiH4:2]>>ClCC[CH2:1][SiH3:2].[H:3][H:4]
broken C1-H3, Si2-H4; formed C1-Si2, H3-H4
ΔE = 28 ± 1 kJ/mol, barrier 333 ± 1 kJ/mol

C[CH2:1]CCl.[SiH4:2]>>C[CH:1](CCl)[SiH3:2].[H:3][H:4]
broken C1-H3, Si2-H4; formed C1-Si2, H3-H4
ΔE = 31 ± 1 kJ/mol, barrier 339 ± 1 kJ/mol

CC[CH2:1][Cl:2].[SiH4:3]>>CC[CH2:1][SiH3:3].[ClH:2]
broken C1-Cl2, Si3-H4; formed C1-Si3, Cl2-H4
ΔE = -47 ± 1 kJ/mol, barrier 343 ± 2 kJ/mol

CC[CH2:1]Cl.[SiH4:2]>>CC[CH:1](Cl)[SiH3:2].[H:3][H:4]
broken C1-H3, Si2-H4; formed C1-Si2, H3-H4
ΔE = 31 ± 1 kJ/mol, barrier 346 ± 2 kJ/mol

---

F[CH2:1][Cl:2].[SiH4:3]>>F[CH3:1].[Cl:2][SiH3:3]
broken C1-Cl2, Si3-H4; formed C1-H4, Cl2-Si3
ΔE = -149 ± 1 kJ/mol, barrier 283 ± 1 kJ/mol

Cl[CH2:1][F:2].[SiH4:3]>>Cl[CH3:1].[F:2][SiH3:3]
broken C1-F2, Si3-H4; formed C1-H4, F2-Si3
ΔE = -215 ± 1 kJ/mol, barrier 291 ± 1 kJ/mol

F[CH2:1]Cl.[SiH4:2]>>F[CH:1](Cl)[SiH3:2].[H:3][H:4]
broken C1-H3, Si2-H4; formed C1-Si2, H3-H4
ΔE = 41 ± 1 kJ/mol, barrier 341 ± 1 kJ/mol

Cl[CH2:1][F:2].[SiH4:3]>>Cl[CH2:1][SiH3:3].[FH:2]
broken C1-F2, Si3-H4; formed C1-Si3, F2-H4
ΔE = -77 ± 1 kJ/mol, barrier 372 ± 8 kJ/mol